Calculated relative energies of isomers, kJ/mol (electronic energies, gas phase; best shapes found; ±3 kJ/mol)

O=[N+]([O-])[C@@H]1C=C[C@@H](C2CCC2)C=C1 < O=NO[C@H]1C=CC=C[C@@H]1C1CCC1 < [O-][N+](O)=C1C=CC(C2CCC2)C=C1
0, 2, 3

CN(C)C1C=CCC=C1 < CN1C[C@H]2CCC=C[C@H]21 < CN(C)C1=C[C@H]2C[C@H]2C1 < CN(C)[C@H]1[C@H]2C=CC[C@H]21 < C[NH+](C)C1[C-]=CCC=C1
0, 6, 21, 44, 270